Isomers, calculated energies in kcal/mol (gas phase, no zero-point energy; best shapes found; from a machine-learned potential)

C=C(N)/C=C\COC  0.0
COCC(C)C=C=N  6.5 ± 0.6
COCC1C=C(N)C1  6.8 ± 0.6

---

C=C/C=C/c1cccs1  0.0
C=C/C=C\c1cccs1  2.3 ± 0.6
C1=CC(c2cccs2)C1  15.4 ± 0.6
c1csc([C@H]2[C@@H]3C[C@@H]32)c1  30.3 ± 0.6

---

C=CN/N=C(/C=N)CS  0.0
C=CNN/C(C=N)=C/S  15.2 ± 0.6
CC1NN1/C(C=N)=C/S  17.9 ± 0.6

---

C/C(=C\C=O)Cc1ccccc1  0.0
C=C(CC=O)Cc1ccccc1  3.9 ± 0.5
C=C(/C=C/O)Cc1ccccc1  8.6 ± 0.5
OC1C=C(Cc2ccccc2)C1  19.7 ± 0.5
OC1=C[C@@]2(C1)C[C@]21C=CC=CC1  58.2 ± 0.6

---

COS1=NC(F)=NC1N  0.0
CON1C(F)=NSC1N  19.9 ± 0.6
CON(C=N)/C(F)=N\S  35.2 ± 0.6
CON(C=N)C(F)N=S  54.0 ± 2.1

---

C=CC(=C)C(F)F  0.0
FC(F)C1=CCC1  9.1 ± 0.5
F/C=C1\CCC1F  13.4 ± 0.5
FC(F)C1[C@@H]2C[C@@H]12  25.4 ± 0.5

---

C=CC(=C)CC  0.0
CCC1=CCC1  9.6 ± 0.2
CC=C=CCC  13.3 ± 0.3
C1CC2(C1)CC2  16.6 ± 0.2

---

C=C(/C=C/CC)C(N)=O  0.0
C=C(/C=C\CC)C(N)=O  1.5 ± 0.6
CCC1C=C(C(N)=O)C1  8.5 ± 0.6
CCC1C=C(C(=N)O)C1  18.2 ± 0.6

---

CSC=C=C=C(C)CC=O  0.0
CSC=C=C=C(C)/C=C/O  5.4 ± 0.7
CS[C@@H]1C#C[C@@]2(C)C[C@H]2O1  42.4 ± 0.7
C/[S+]=C/C#CC(C)/C=C\[O-]  46.6 ± 2.1

---

O=C(Cl)C1CNOC1  0.0
C=C(CNO)C(=O)Cl  7.6 ± 0.6
O/C(Cl)=C1/CNOC1  18.3 ± 0.6